Dissociation: 5 computed examples (gas phase, electronic energies; products in contact; closed-shell steps only; machine-learned potential)

(barrier, reaction energy; kJ/mol)
COC(C)(C=O)NOCN>>C=[NH2+].COC(C)(C=O)N[O-]  269 ± 9  +215 ± 3
CCO[SiH2]NC(O)Br>>CCO[SiH2]/[NH+]=C\O.[Br-]  64 ± 2  +24 ± 3
C=C/N=N/C(Cl)(Cl)OC>>C=C/N=N/C(Cl)=[O+]\C.[Cl-]  197 ± 3  +163 ± 3
CC[C@@]1(F)C(C)=C2C[C@@H]1CO2>>CCC1=C(C)C2=[O+]CC1C2.[F-]  185 ± 3  +178 ± 3
CCN(N)C(N)Cl>>CCN(N)C=[NH2+].[Cl-]  36 ± 2  +5 ± 2